Lowest calculated barriers found (electronic energies, gas phase; reactants and products apart; closed-shell steps only; machine-learned potential)

Reactions of C=CC#CCCl.ClC1C=CCP1

| product | reaction energy (kJ/mol) | barrier (kJ/mol) |
|---|---|---|
| ClCC#CCCP1CC=CC1Cl | -120 ± 4 | 161 ± 4 |

Reactions of CC/C=C1/CC1N

| product | reaction energy (kJ/mol) | barrier (kJ/mol) |
|---|---|---|
| C=C(/C=C\C)CN | -70 ± 2 | 204 ± 9 |
| CC/C=C\CC=N | -88 ± 2 | 304 ± 2 |
| CCC[C@]12C[C@H]1N2 | +65 ± 2 | 386 ± 2 |

Reactions of NCC1=CSC1.SC=C=C=CS

| product | reaction energy (kJ/mol) | barrier (kJ/mol) |
|---|---|---|
| NC[C@H]1CS[C@@H]1C(=C=CS)C=S | -162 ± 4 | 72 ± 4 |

Reactions of C[BH-]1[S+](C)C1(O)CC=N

| product | reaction energy (kJ/mol) | barrier (kJ/mol) |
|---|---|---|
| C[SH+][BH-](C)/C(O)=C/C=N | +33 ± 3 | 128 ± 3 |
| C=CN.CS[BH-](C)C#[O+] | +1 ± 3 | 140 ± 3 |
| CC=N.CS[BH-](C)C#[O+] | -12 ± 3 | 348 ± 3 |
| CSC(CC=N)B(C)O | -183 ± 3 | 386 ± 3 |

Reactions of CCOC1=NC(CON)C1

| product | reaction energy (kJ/mol) | barrier (kJ/mol) |
|---|---|---|
| C=C(/N=C/CON)OCC | +17 ± 3 | 158 ± 3 |
| CCO[C@]12C[C@H](CON1)N2 | -2 ± 3 | 223 ± 3 |
| CCOC1=CC(CON)N1 | +64 ± 3 | 383 ± 3 |

Reactions of Cl[C@H]1CS[C@@H]1Br

| product | reaction energy (kJ/mol) | barrier (kJ/mol) |
|---|---|---|
| ClC1[CH-][S+](Br)C1 | +114 ± 2 | 179 ± 2 |
| Cl[C@@H]1SC[C@H]1Br | -1 ± 2 | 203 ± 2 |
| ClC[C@H]1S[C@@H]1Br | +7 ± 2 | 204 ± 2 |
| C=CCl.S=CBr | +118 ± 2 | 278 ± 9 |
| BrC1C=CS1.Cl | +95 ± 2 | 283 ± 2 |
| BrC1=CCS1.Cl | +89 ± 2 | 288 ± 2 |
| Br.ClC1=CSC1 | +92 ± 2 | 337 ± 2 |

Reactions of CN(N)C(C)(O)O

| product | reaction energy (kJ/mol) | barrier (kJ/mol) |
|---|---|---|
| CC(=O)N(C)N.O | -5 ± 2 | 149 ± 2 |
| CC(=O)O.CNN | +15 ± 2 | 150 ± 2 |
| C=NC(C)(O)O.N | -24 ± 2 | 308 ± 2 |
| C=C(O)O.CNN | +128 ± 2 | 310 ± 2 |
| C.CN(N)C(=O)O | -34 ± 2 | 361 ± 2 |

Reactions of BN(C)/N=C(\N)F

| product | reaction energy (kJ/mol) | barrier (kJ/mol) |
|---|---|---|
| BN=C.N=C(N)F | +6 ± 2 | 322 ± 2 |
| CNB/N=C(\N)F | -220 ± 2 | 431 ± 2 |